Calculated relative energies of isomers, eV (gas phase, electronic energies; best shapes found; machine-learned potential, ±0.018 eV)

isomer,energy
FC1CCN=N1,0.00
FC1CN=NC1,0.00
FC1CC=[NH+][N-]1,0.68
FN1CCC=N1,1.71